Loss of methylamine, calculated (gas phase, no zero-point energy; products apart; closed-shell steps only; from a machine-learned potential, ±2 kJ/mol)

barrier, reaction energy in kJ/mol
- C=C(CC(C)NC)C(=O)C=S → C=C(/C=C/C)C(=O)C=S.CN: 257, 71
- CC(C)OCN → CC(C)=O.CN: 288, 23
- CNC(COC)NO → CN.COC/C=N\O: 242, 43
- CNC(COC)NO → CN.COC/C=N/O: 215, 44
- CNCCN(C)N → C=CN(C)N.CN: 290, 63
- CC(C)(C)COC(S)CN → CC(C)(C)COC=S.CN: 322, 57